[1,3] shift of a group: 10 computed examples (electronic energies, gas phase; closed-shell steps only; machine-learned potential)

(barrier, reaction energy; kcal/mol)
CCC1=C(OC)COC1S | CC[C@]1(C)C(=O)CO[C@H]1S | 71.8 ± 0.8 | -22.0 ± 0.7
C/C=C1/C(F)CON1C | C/N=C1\[C@H](F)CO[C@H]1C | 44.1 ± 2.1 | -35.1 ± 0.6
S=C=C(Cl)C1CP1 | S=C1PCC=C1Cl | 23.5 ± 0.5 | -30.8 ± 0.5
CN(CO)C(N)=S | C/N=C(\N)SCO | 64.4 ± 0.5 | 10.8 ± 0.5
CCN(N)C=S | CCS/C=N/N | 67.5 ± 0.5 | 6.2 ± 0.4
O=C1COC=C=C1C=S | O=CC1=C(C=S)C(=O)C1 | 44.2 ± 2.1 | -36.9 ± 0.6
CO/C(S)=C(\C)C=O | CC(C)(C=O)C(=O)S | 59.7 ± 2.1 | -20.8 ± 0.6
C#CC(N)F | NC=C=CF | 53.6 ± 0.3 | 3.4 ± 0.3
C=C/C(=C/OCC)OC | C=CC(C=O)(CC)OC | 57.4 ± 2.0 | -12.1 ± 0.4
O=C1CCC1[N+](=O)[O-] | O=C1CCC=[N+]([O-])O1 | 32.8 ± 0.6 | -11.2 ± 0.6